Calculated reactions and barriers (gas phase, electronic energies; products apart, ions in contact; closed-shell steps only)

O[C@:1]12C[C@H:4]1[CH2:3][CH2:2]2 → O[C:1](C[CH:4]=[CH2:3])=[CH2:2] (rearrangement): broken C1–C4, C2–C3; ΔE = -67 ± 1 kJ/mol   barrier 194 ± 1 kJ/mol

C1C[C@@H:3]2C[C@:2]12[OH:1] → C1C[CH2:3]C[C:2]1=[O:1] (rearrangement): broken O1–H4, C2–C3; formed C3–H4; ΔE = -185 ± 1 kJ/mol   barrier 229 ± 8 kJ/mol

C1C[C@:2]2([OH:1])[C@H]1[CH2:3]2 → C1C[C:2](=[O:1])C1[CH3:3] (rearrangement): broken O1–H4, C2–C3; formed C3–H4; ΔE = -107 ± 1 kJ/mol   barrier 278 ± 1 kJ/mol

C1C[C@H:3]2[C@:2]1([OH:1])[CH2:4]2 → C1C[CH:3]([OH:1])[C:2]1=[CH2:4] (rearrangement): broken O1–C2, C3–C4; formed O1–C3; ΔE = -34 ± 1 kJ/mol   barrier 322 ± 8 kJ/mol

C1[C@H]2C[CH2:3][C@@:2]12[OH:1] → C1C(C[CH3:3])[C:2]1=[O:1] (rearrangement): broken O1–H4, C2–C3; formed C3–H4; ΔE = -15 ± 1 kJ/mol   barrier 341 ± 1 kJ/mol

C/[S+]=[C:1](/C[Si](C)(C)C)OC(C)=[O:2] → CS[C:1]1(C[Si](C)(C)C)OC(C)=[O+:2]1 (ring closure (ring of 4)): formed C1–O2; ΔE = 90 ± 4 kJ/mol   barrier 93 ± 4 kJ/mol

CC(=O)ONC(=[S:1])[NH:2]C1CCC1 → CC(=O)ON/C([SH:1])=[N:2]\C1CCC1 ([1,3] hydrogen shift): broken N2–H3; formed S1–H3; ΔE = 67 ± 4 kJ/mol   barrier 174 ± 4 kJ/mol

CC(=O)O[NH:1]C(=S)[NH:2]C1CCC1 → CC(=O)O[NH2+:1]/C([S-])=[N:2]/C1CCC1 ([1,3] hydrogen shift): broken N2–H3; formed N1–H3; ΔE = 120 ± 4 kJ/mol   barrier 193 ± 4 kJ/mol

CC([O:3][NH:1]C(NC1CCC1)=[S:2])=[O:4] → CC(=[O:3])[O:4][S:2]C(NC1CCC1)=[NH:1] ([3,3] sigmatropic shift): broken N1–O3; formed S2–O4; ΔE = -49 ± 4 kJ/mol   barrier 239 ± 9 kJ/mol

CC(=O)O[NH:1]C(=S)[NH:2]C1CCC1 → CC(=O)O/[N:1]=C(/[S-])[NH2+:2]C1CCC1 ([1,3] hydrogen shift): broken N1–H3; formed N2–H3; ΔE = 113 ± 4 kJ/mol   barrier 321 ± 4 kJ/mol

C[C@H]1C2=N[C@@H:1](C#N)[C@H:2]2N1C → CC1C(/N=[CH:1]\C#N)=[CH:2]N1C (ring opening): broken C1–C2; ΔE = -140 ± 3 kJ/mol   barrier 67 ± 3 kJ/mol

C[C@@H]1N(C)[C@H:4]2[C:1]1=[N:2][C@H:3]2C#N → CC(N(C)/[CH:4]=[CH:3]\C#N)[C:1]#[N:2] (rearrangement): broken C1–C4, N2–C3; ΔE = -274 ± 3 kJ/mol   barrier 157 ± 3 kJ/mol

C=C=C1[C@@H]2C[NH:3][C@@H:2]([C@]2(C)F)[O:1]1 → C=C=C([C@@H]1C[N:3]=[CH:2][C@]1(C)F)[OH:1] (rearrangement): broken O1–C2, N3–H4; formed O1–H4; ΔE = -6 ± 3 kJ/mol   barrier 209 ± 3 kJ/mol

C=[C:1]=C1[C@@H]2C[NH:4][C@@H:3]([C@]2(C)F)[O:2]1 → C=[C:1]1C(=[O:2])C2C[NH+:4]1[CH-:3]C2(C)F ([2,3] sigmatropic shift): broken O2–C3; formed C1–N4; ΔE = 106 ± 3 kJ/mol   barrier 224 ± 3 kJ/mol

C[C:1](C)([NH:2]N)[O:3][NH2:4] → C[C:1](C)=[N:2]N.[O-:3][NH3+:4] (fragmentation): broken C1–O3, N2–H5; formed N4–H5; ΔE = 144 ± 2 kJ/mol   barrier 142 ± 2 kJ/mol

C[C:2](NN)([CH3:1])[O:3]N → C[C:2](NN)=[CH2:1].N[OH:3] (fragmentation): broken C1–H4, C2–O3; formed O3–H4; ΔE = 91 ± 2 kJ/mol   barrier 224 ± 2 kJ/mol

C[C:1](C)(NN)[O:2]N → C[C:1](C)=[NH+]N.N[O-:2] (dissociation): broken C1–O2; ΔE = 243 ± 9 kJ/mol   barrier 252 ± 9 kJ/mol